Computed reactions, easiest found (gas phase, electronic energies; products apart; machine-learned potential)

BC=C=CCC(=S)N=O
1. [BH2-]=CC1=CCC(N=O)=[S+]1; reaction energy -13 ± 2 kcal/mol   activation energy 19 ± 2 kcal/mol  (ring closure (ring of 5))
2. BC#C[C@@H]1C[C@@]1(S)N=O; reaction energy -1 ± 2 kcal/mol   activation energy 27 ± 2 kcal/mol
3. B/C=C(/C=C)ON=C=S; reaction energy -21 ± 2 kcal/mol   activation energy 29 ± 2 kcal/mol  ([3,3] sigmatropic shift)
4. B/C=C(\C=C)ON=C=S; reaction energy -27 ± 2 kcal/mol   activation energy 29 ± 2 kcal/mol  ([3,3] sigmatropic shift)


CC[C@@H]1ON[C@H]1Cl
1. CCC1C=NO1.Cl; reaction energy 8 ± 1 kcal/mol   activation energy 34 ± 1 kcal/mol  (loss of hydrogen chloride)
2. CCC=O.N=CCl; reaction energy -34 ± 1 kcal/mol   activation energy 39 ± 2 kcal/mol  (retro-[2+2] cycloaddition)
3. CCC1=CNO1.Cl; reaction energy 19 ± 1 kcal/mol   activation energy 40 ± 1 kcal/mol  (loss of hydrogen chloride)


C=C(SN1CC1)C(C)OC
1. C1=NC1.COC(C)C(C)=S; reaction energy 17 ± 1 kcal/mol   activation energy 43 ± 1 kcal/mol
2. COC(C)C1=S=NCCC1; reaction energy -18 ± 1 kcal/mol   activation energy 52 ± 1 kcal/mol  ([1,4] shift of a group)
3. C/C=C(\C)SN1CC1.C=O; reaction energy 11 ± 1 kcal/mol   activation energy 52 ± 1 kcal/mol  (loss of formaldehyde)
4. C=C(S/N=C/C)C(C)OC; reaction energy -22 ± 1 kcal/mol   activation energy 54 ± 2 kcal/mol
5. C=CC(=C)SN1CC1.CO; reaction energy 17 ± 1 kcal/mol   activation energy 71 ± 1 kcal/mol  (loss of methanol)